Calculated reactions (gas phase, no zero-point energy; products apart; from a machine-learned potential, ±2 kJ/mol)

C#CC[C:1](N)([OH:2])[Br:3] → C#CC[C:1](N)=[O:2].[BrH:3] (loss of hydrogen bromide): broken C1–Br3, O2–H4; formed Br3–H4; barrier 29 kJ/mol   ΔE -13 kJ/mol

C#CC[C:1](Br)([OH:2])[NH2:3] → C#CC[C:1](Br)=[O:2].[NH3:3] (loss of ammonia): broken C1–N3, O2–H4; formed N3–H4; barrier 156 kJ/mol   ΔE 35 kJ/mol

N[C:1](Br)([OH:2])[CH2:3]C#[CH:4] → C(=[CH2:3])=[CH2:4].N[C:1](Br)=[O:2] (fragmentation): broken C1–C3, O2–H5; formed C4–H5; barrier 188 kJ/mol   ΔE -1 kJ/mol

CC1=CO[CH:1]2[C:2](=O)[N:3]12 → Cc1co[cH:1][n:3]1.[O+]#[C-:2] (retro-[2+1] cycloaddition): broken C1–C2, C2–N3; barrier 69 kJ/mol   ΔE -196 kJ/mol

C[C:1]1=CO[CH:2]2[C:3](=O)[N:4]12 → C[c:1]1co[cH:2][n:4][c:3]1=O (rearrangement): broken C1–N4, C2–C3; formed C1–C3; barrier 212 kJ/mol   ΔE -218 kJ/mol

NC(=O)[C:1](CB(O)O)([OH:2])[NH2:3] → NC(=O)[C:1](CB(O)O)=[O:2].[NH3:3] (loss of ammonia): broken C1–N3, O2–H4; formed N3–H4; barrier 158 kJ/mol   ΔE 38 kJ/mol

NC(O)(CB(O)[OH:3])[C:1](N)=[O:2] → N[C@]1(O)CB(O)[O:3][C@@:1]1(N)[OH:2] (rearrangement): broken O3–H4; formed C1–O3, O2–H4; barrier 191 kJ/mol   ΔE 73 kJ/mol

NC(O)(CB(O)O)C([NH2:1])=[O:2] → NC(O)(CB(O)O)C(=[NH:1])[OH:2] ([1,3] hydrogen shift): broken N1–H3; formed O2–H3; barrier 230 kJ/mol   ΔE 80 kJ/mol

N[C:1](CB(O)O)([OH:2])[C:3](=O)[NH2:4] → N[C:1](CB(O)O)=[O:2].[NH3:4].[O+]#[C-:3] (fragmentation): broken C1–C3, O2–H5, C3–N4; formed N4–H5; barrier 232 kJ/mol   ΔE 55 kJ/mol